Isomers, calculated energies in kcal/mol (gas phase, no zero-point energy; best shapes found)

| isomer | energy |
|---|---|
| NC(=O)C1CN1c1ccc(F)cc1 | 0.0 |
| NC(=O)/C=C/N=C1/C=CC(F)=CC1 | 10.7 ± 0.9 |
| O=C1N[C@@H]2C=C(F)C=C[C@H]2N2C[C@@H]12 | 27.4 ± 0.9 |

---

| isomer | energy |
|---|---|
| CC(=O)C1CN1 | 0.0 |
| C=N/C=C\CO | 8.2 ± 0.4 |
| O=CCC1CN1 | 9.4 ± 0.4 |
| CC(=N)C1CO1 | 10.1 ± 0.4 |
| C/N=C/C1CO1 | 19.5 ± 0.4 |
| C=NCC1CO1 | 23.2 ± 0.4 |
| OC/C=C1/CN1 | 29.3 ± 0.4 |
| C1N[C@@H]1[C@H]1CO1 | 31.3 ± 0.4 |
| C=[NH+][CH-]C1CO1 | 51.3 ± 0.4 |
| [CH2-]/[O+]=C\C1CN1 | 75.5 ± 0.5 |
| C1O[C-]1C1C[NH2+]1 | 99.2 ± 0.5 |

---

| isomer | energy |
|---|---|
| CNNC(=N)C#CCCN | 0.0 |
| CC#C/C(=N/CN)NNC | 8.1 ± 0.7 |
| C=C=C=C(NCN)NNC | 18.8 ± 0.7 |

---

| isomer | energy |
|---|---|
| C[C@@H]1C[C@@](C)(O)[C@@H](O)S1 | 0.0 |
| CC(=O)C(O)SC(C)C | 7.6 ± 0.6 |
| C[C@@H](S)C[C@@](C)(O)C=O | 10.6 ± 0.6 |

---

| isomer | energy |
|---|---|
| CC1=CC(=O)C(C)(C)O1 | 0.0 |
| CC1=CC(=O)C(C)(O)C1 | 2.2 ± 0.4 |
| C/C=C1/OC(C)(C)C1=O | 29.3 ± 0.4 |
| CC#CC(=O)C(C)(C)O | 36.2 ± 0.4 |
| CC#CC1(O)OC1(C)C | 56.1 ± 0.4 |
| C=C=C=C(O)C(C)(C)O | 56.5 ± 0.4 |

---

| isomer | energy |
|---|---|
| CC=C=NC/C=C1/CO1 | 0.0 |
| CC#CN1C/C1=C/CO | 14.3 ± 0.6 |
| CC#CN1C[C@@H]1[C@@H]1CO1 | 15.8 ± 0.6 |
| CC1=C=[N+]2C[C@@H]2[C@@H]([O-])C1 | 56.9 ± 0.6 |

---

| isomer | energy |
|---|---|
| CC(=C=S)CCl | 0.0 |
| C/C(Cl)=C1/CS1 | 3.9 ± 0.5 |
| C=C=C(S)CCl | 13.4 ± 0.5 |
| CC(S)=C=CCl | 13.4 ± 0.5 |
| CC1=C(CCl)S1 | 23.9 ± 0.5 |
| [CH2-]C1=C(C)[S+]1Cl | 40.2 ± 0.5 |

---

| isomer | energy |
|---|---|
| CB/C(=C\CC)N1CC1 | 0.0 |
| CBCC/N=C1\CC1C | 5.0 ± 0.6 |
| CBCC/N=C1/CC1C | 5.4 ± 0.6 |
| CBC(/C=C/C)N1CC1 | 5.7 ± 0.6 |
| CB[C@@]1(N2CC2)C[C@H]1C | 9.3 ± 0.6 |
| C/B=C(/C(C)C)N1CC1 | 21.5 ± 0.6 |

---

| isomer | energy |
|---|---|
| CC(C)=N/C=C/c1ccc(C(F)(F)F)cc1 | 0.0 |
| C=C(C)N1CC1c1ccc(C(F)(F)F)cc1 | 19.4 ± 1.1 |
| CC(C)=[N+]1C[C-]1c1ccc(C(F)(F)F)cc1 | 56.0 ± 1.1 |

---

| isomer | energy |
|---|---|
| O=NC1(Br)CC(=O)CCO1 | 0.0 |
| O=NC1(CBr)OCCC1=O | 3.1 ± 0.7 |
| O=C=CCO/C(CBr)=N\O | 6.2 ± 0.7 |
| O=N[C@@H](Br)[C@H]1OCCC1=O | 6.6 ± 0.7 |
| O=NC1(CBr)OCC=C1O | 14.0 ± 0.7 |
| O=N/C(=C/Br)C(=O)CCO | 17.4 ± 0.7 |
| O=CCCO/C(=C\Br)N=O | 25.0 ± 0.7 |